Calculated reactions (gas phase, no zero-point energy; relative to separate molecules; closed-shell steps only; from a machine-learned potential)

CO[C@@H]1O[C@]2(N)CN1C[C@@H]2N
1. CO[C@H](O)N1CC(=N)[C@@H](N)C1; barrier 209 ± 3 kJ/mol
2. COC1OC(=N)CN1CCN; barrier 382 ± 3 kJ/mol
3. CO[C@@H]1O[C@H](N)CN1CC=N; barrier 438 ± 3 kJ/mol


C[C@@H](CN=N)[C@H](N)O
1. CC(C=O)CN=N.N; barrier 160 ± 2 kJ/mol
2. C=CC(N)O.C=NN; barrier 221 ± 2 kJ/mol
3. CC(C=N)CN=N.O; barrier 229 ± 2 kJ/mol
4. CCCN=N.N=CO; barrier 426 ± 2 kJ/mol


C=CC(/C(BC)=C\N)C(C)C
1. CB[C@@]1(C=N)[C@H](C(C)C)[C@@H]1C; barrier 146 ± 3 kJ/mol
2. CB[C@@]1(C=N)CC[C@@H]1C(C)C; barrier 258 ± 9 kJ/mol


C/C=C(\S)OC.FC1=CCCC1
1. COC(=S)C(C)C1(F)CCCC1; barrier 89 ± 4 kJ/mol
2. COC(=S)[C@@H](C)[C@H]1CCC[C@@H]1F; barrier 114 ± 4 kJ/mol
3. C=C[C@@](S)(OC)[C@@H]1CCC[C@H]1F; barrier 196 ± 4 kJ/mol


C/C=N/C(=N)C=O
1. CC1N=C(C=O)N1; barrier 144 ± 2 kJ/mol
2. CC#[N+]/C(N)=C\[O-]; barrier 228 ± 2 kJ/mol
3. C/C=N/C1=NC1O; barrier 240 ± 9 kJ/mol


CC/C(C=S)=C/C(=O)CCl
1. CC[C@@]12C=C(CCl)O[C@@H]1S2; barrier 76 ± 3 kJ/mol
2. CCC1C=C(CCl)OC1=S; barrier 135 ± 3 kJ/mol
3. CCC(=C=S)/C=C(\O)CCl; barrier 146 ± 9 kJ/mol
4. C/C=C(C=S)\C=C(/O)CCl; barrier 250 ± 3 kJ/mol
5. CC/C(C=S)=C/C(O)=C\Cl; barrier 264 ± 3 kJ/mol


C=C1CC(F)C1.CC(O)(Br)N=O
1. C[C@@](O)(Br)N(O)CC1=C[C@@H](F)C1; barrier 127 ± 4 kJ/mol
2. Br.C=C1CC(F)C1.CC(=O)N=O; barrier 271 ± 4 kJ/mol


C[C@@H](Cl)[C@]1(N)C[C@@](C)(N)C1
1. C=C(N)C[C@](C)(N)[C@@H](C)Cl; barrier 267 ± 9 kJ/mol
2. C=C(C)N.C=C(N)C(C)Cl; barrier 271 ± 9 kJ/mol
3. C[C@@H](Cl)C1=C[C@@](C)(N)C1.N; barrier 298 ± 3 kJ/mol
4. C=C1CC(N)(C(C)Cl)C1.N; barrier 322 ± 3 kJ/mol
5. CC(=N)C[C@@](C)(N)[C@@H](C)Cl; barrier 368 ± 3 kJ/mol
6. CC(Cl)C(=N)CC(C)(C)N; barrier 377 ± 3 kJ/mol


CC1(P)CCC1
1. C=C.C=C(C)P; barrier 263 ± 9 kJ/mol
2. CCCC(C)=P; barrier 302 ± 2 kJ/mol
3. C[C@@]12CC[C@@H]1P2.[H][H]; barrier 380 ± 9 kJ/mol
4. CC1(CP)CC1; barrier 387 ± 2 kJ/mol


CC1=C(P2CN2C)C1
1. C=[N+](C)[P-]C1=C(C)C1; barrier 106 ± 2 kJ/mol
2. C=NC/P=C1/CC1C; barrier 128 ± 2 kJ/mol
3. C=NC/P=C1\CC1C; barrier 164 ± 3 kJ/mol
4. C=C1C/C1=P\N(C)C; barrier 262 ± 3 kJ/mol


C1NC[C@H]2COC[C@@H]12
1. C1[NH2+]CC2COC[C-]12; barrier 330 ± 2 kJ/mol
2. C[C@@H]1COC[C@@H]1C=N; barrier 367 ± 9 kJ/mol
3. C=NCC1CCOC1; barrier 439 ± 2 kJ/mol
4. C1N[C@@H]2COC[C@H]1C2; barrier 503 ± 2 kJ/mol


C#CC1=C2C[SiH]2C(S)=N1
1. C#CC1=NC(S)=[SiH]C1=C; barrier 7 ± 3 kJ/mol
2. C#CC1=C2C[SiH]2C(=S)N1; barrier 143 ± 3 kJ/mol